Loss of ethylene: 10 computed examples (gas phase, electronic energies; products apart; closed-shell steps only)

barrier, reaction energy in kcal/mol
- CC/C(C#N)=N\C#CBr → C=C.N=C=C=NC#CBr: 79.8 ± 0.6, 75.1 ± 0.6
- CCN(C#N)PC → C=C.CPNC#N: 77.5 ± 0.5, 21.9 ± 0.5
- CCCC#CC(O)C(=O)O → C=C.C=C=CC(O)C(=O)O: 61.3 ± 0.4, 25.9 ± 0.4
- CCO/N=C/C(O)=C(/C)F → C/C(F)=C(\O)CN=O.C=C: 70.7 ± 0.7, 41.5 ± 0.7
- O=NCCCl → C=C.O=NCl: 41.0 ± 0.4, 21.3 ± 0.3
- O=NCCS → C=C.O=NS: 47.5 ± 0.4, 20.3 ± 0.4
- CCN(C#N)PC → C=C.CPN=C=N: 55.3 ± 0.5, 24.4 ± 0.5
- CC#CC(CC)N=O → C=C.CC#C/C=N/O: 46.6 ± 0.6, 11.2 ± 0.6
- CCBCCO → C=C.CCBO: 19.7 ± 0.4, -19.6 ± 0.4
- C#CC(CC)C(=C)Cl → C#C/C=C(/C)Cl.C=C: 56.5 ± 0.6, 22.0 ± 0.6